Calculated relative energies of isomers, kcal/mol (gas phase, no zero-point energy; best shapes found; ±0.5 kcal/mol)

C=C1CCC2=C[CH+]C=CC12 < C=CC[CH+]c1ccccc1 < C=C[CH+]Cc1ccccc1
0.0, 0.8, 2.6

---

CCCC(=O)Oc1ccc(C)o1 < CC#CCC(=O)OC(=O)CCC < CCCC(=O)OC1C=C=C(C)O1
0.0, 19.7, 66.3